Computed activation energies (electronic energies, gas phase; relative to separate molecules; closed-shell steps only)

CC(N)SC=S.CCN1C=C(C)O1

| product | barrier (eV) | kind |
|---|---|---|
| CCN1O[C@]2(C)S[C@H](S[C@H](C)N)[C@H]12 | 1.12 ± 0.04 | [2+2] cycloaddition |

CO[C@H](C)[C@@H]1C[C@H]1OC

| product | barrier (eV) | kind |
|---|---|---|
| C=C[C@@H]1C[C@H]1OC.CO | 3.03 ± 0.02 | loss of methanol |
| CO/C=C/CC(C)OC | 3.10 ± 0.02 |  |
| CO/C=C(/C)C(C)OC | 3.20 ± 0.09 |  |